Computed reactions and barriers (electronic energies, gas phase; products apart; closed-shell steps only)

C[C@@H:1]1[C@H:2](C)[C@@H:3]2CC[C@H:4]12>>C/[CH:1]=[CH:4]\CC/[CH:3]=[CH:2]\C
broken C1–C2, C3–C4
barrier 62.0 ± 2.0 kcal/mol; ΔE = -9.8 ± 0.3 kcal/mol

C=[C:1]1[O:2]C=N[C:3](=N)[O:4]1>>C=[C:1]=[O:4].N=[C:3]=NC=[O:2]
broken C1–O2, C3–O4
barrier 29.8 ± 0.6 kcal/mol; ΔE = 14.7 ± 0.6 kcal/mol

N=C1N=[CH:3][O:2]C(=[CH2:1])O1>>N=C1N=[CH:3][CH2:1]C(=[O:2])O1
broken O2–C3; formed C1–C3
barrier 57.9 ± 0.7 kcal/mol; ΔE = -22.5 ± 0.6 kcal/mol

C=C1OC(=N)N=[CH:2][O:1]1>>C=C(OC(=N)[N+]#[C-:2])[OH:1]
broken O1–C2, C2–H3; formed O1–H3
barrier 69.2 ± 0.6 kcal/mol; ΔE = 21.1 ± 0.6 kcal/mol

C=C1OC=[N:1][C:2](=[NH:3])O1>>C=C(OC=[NH:1])O[C:2]#[N:3]
broken N1–C2, N3–H4; formed N1–H4
barrier 70.4 ± 0.6 kcal/mol; ΔE = 21.0 ± 0.6 kcal/mol